Calculated reactions (gas phase, no zero-point energy; relative to separate molecules; closed-shell steps only)

reaction, barrier (eV)
CC[C@@H]1C[C@@H]2C=N[C@H]1SC2 >> C=S.CCC1C=NC=CC1  2.12 ± 0.03
CC[C@@H]1C[C@@H]2C=N[C@H]1SC2 >> CC[C@H]1C=NC[C@H](C=S)C1  2.87 ± 0.03
CC[C@@H]1C[C@@H]2C=N[C@H]1SC2 >> C/C=C/CC1CN=CSC1  3.00 ± 0.03
CC[C@@H]1C[C@@H]2C=N[C@H]1SC2 >> C=N[C@H]1SCC=C[C@H]1CC  3.91 ± 0.09
CCC1=CO[C@@H](O)[C@H]1C >> CC[C@H](C=O)[C@H](C)C=O  1.87 ± 0.02
CCC1=CO[C@@H](O)[C@H]1C >> CC/C(=C/O)C(C)C=O  1.92 ± 0.02
CCC1=CO[C@@H](O)[C@H]1C >> CCC(=COC=O)CC  3.74 ± 0.02
C=C1CCN(O)N(C)C1(N)O >> C=C(CCN=O)C(N)(O)NC  1.97 ± 0.03
C=C1CCN(O)N(C)C1(N)O >> C=NC(N)(O)C(=C)CCNO  2.94 ± 0.09
C=C1CCN(O)N(C)C1(N)O >> C=C(CC)C(N)(O)N(C)N=O  3.59 ± 0.03
C=C=C=C1C(O)CCN1C >> CC#C[C@@]12O[C@@H]1CCN2C  1.86 ± 0.03
C=C=C=C1C(O)CCN1C >> C=C=C=C(C=O)N(C)CC  3.99 ± 0.03
CC/N=N\C(=O)CC >> C/C=N/N=C(\O)CC  1.37 ± 0.02
CC/N=N\C(=O)CC >> C=C.CCNN=C=O  2.07 ± 0.02
CC/N=N\C(=O)CC >> CCC(=O)CC.N#N  2.34 ± 0.03
CC/N=N\C(=O)CC >> C=N/N=C(/CC)OC  3.24 ± 0.02
C#CC(=O)C=S.C=C1CCPO1 >> C#CC(=O)CSCC1=CCPO1  0.35 ± 0.04
C#CC(=O)C=S.C=C1CCPO1 >> S=CC1=C=CCC2(CCPO2)O1  0.98 ± 0.04
C#CC(=O)C=S.C=C1CCPO1 >> O=C1C2=C[C@@]3(CCPO3)C[C@@H]1S2  1.11 ± 0.04
CC1(F)SN=C1C=C=O >> CC1(F)SN=C=CC1=O  2.62 ± 0.03
CC1(F)SN=C1C=C=O >> CC1(F)SNC1=C=C=O  2.66 ± 0.03
CC1(F)SN=C1C=C=O >> O=C1CC2=NSC2(F)C1  3.63 ± 0.03
O=C1OCC(F)(Cl)O1 >> O=C(F)COC(=O)Cl  2.06 ± 0.03
O=C1OCC(F)(Cl)O1 >> O=C(F)CCl.O=C=O  2.29 ± 0.02
O=C1OCC(F)(Cl)O1 >> O=C(Cl)COC(=O)F  2.43 ± 0.02
O=C1OCC(F)(Cl)O1 >> Cl.O=c1occ(F)o1  2.55 ± 0.02
O=C1OCC(F)(Cl)O1 >> F.O=c1occ(Cl)o1  2.95 ± 0.02
O=C1OCC(F)(Cl)O1 >> O=COC(F)(Cl)C=O  4.17 ± 0.02